Lowest calculated barriers found (gas phase, no zero-point energy; products apart; closed-shell steps only; machine-learned potential)

Start: CCC1=CC=CCS1

| product | barrier (kcal/mol) | reaction energy (kcal/mol) |
|---|---|---|
| C=C/C=C\C(=S)CC | 33.7 ± 0.6 | 18.6 ± 0.6 |
| CCC1C=CC=CS1 | 50.3 ± 0.6 | 2.0 ± 0.6 |
| CCC1=[S+][CH-]C=CC1 | 54.0 ± 0.6 | 28.1 ± 0.6 |
| CC[C@@]12C=CC[C@@H]1S2 | 68.2 ± 0.6 | 2.9 ± 0.6 |
| C1=CC2(CC2)SCC1 | 74.9 ± 0.6 | 12.4 ± 0.6 |

Start: CCN1CN(OC)CC1OC

| product | barrier (kcal/mol) | reaction energy (kcal/mol) |
|---|---|---|
| CCN1CN[C@@H](OC)[C@H]1OC | 85.8 ± 0.8 | -32.4 ± 0.8 |

Start: BN(C)C(=C)OC(=O)Cl

| product | barrier (kcal/mol) | reaction energy (kcal/mol) |
|---|---|---|
| C=C=[N+](C)[BH2-]OC(=O)Cl | 13.8 ± 0.6 | 1.1 ± 0.7 |
| C=C1OC(Cl)OBN1C | 29.6 ± 0.6 | -36.1 ± 0.6 |
| BN(C)C(=O)CC(=O)Cl | 43.2 ± 0.6 | -20.1 ± 0.6 |
| C=C1OC(=O)BN1C.Cl | 55.6 ± 0.7 | -13.1 ± 0.6 |
| C=C(O)N(C)BC(=O)Cl | 71.8 ± 0.6 | -9.2 ± 0.6 |

Start: CCC1OCC/C1=C\OC

| product | barrier (kcal/mol) | reaction energy (kcal/mol) |
|---|---|---|
| C=C.COCC1=COCC1 | 63.2 ± 0.4 | 27.5 ± 0.4 |
| CC[C@@H]1OCC[C@@]1(C)C=O | 74.8 ± 0.4 | -20.8 ± 0.4 |
| C=C1CCOC1CC.C=O | 80.3 ± 2.0 | 11.3 ± 0.4 |
| C=C/C(=C\OC)C(O)CC | 82.3 ± 0.4 | 5.9 ± 0.4 |

Start: C/C=C(/S)SC(C)(C)C

| product | barrier (kcal/mol) | reaction energy (kcal/mol) |
|---|---|---|
| C/C=C(/[S-])[SH+]C(C)(C)C | 37.0 ± 0.6 | 34.3 ± 0.6 |
| CCC(=S)SC(C)(C)C | 53.6 ± 0.6 | -9.1 ± 0.6 |

Start: O[C@@]12O[C@@H]1C[C@@H](Cl)S2

| product | barrier (kcal/mol) | reaction energy (kcal/mol) |
|---|---|---|
| O=C1S[C@H](Cl)C[C@H]1O | 24.4 ± 0.6 | -29.8 ± 0.6 |
| O=C1C[C@@H](Cl)S[C@@H]1O | 45.5 ± 0.6 | -20.2 ± 0.6 |
| O=C1O[C@@H]1C[C@H](S)Cl | 51.5 ± 0.6 | 4.0 ± 0.6 |
| OC1(O)C=CC(Cl)S1 | 57.8 ± 0.6 | -15.2 ± 0.6 |
| O=C1OCCC(Cl)S1 | 73.6 ± 0.6 | -27.1 ± 0.6 |

Start: C=CC1(N=C=O)C=CC=CC1

| product | barrier (kcal/mol) | reaction energy (kcal/mol) |
|---|---|---|
| O=C=N[C@@]12C[C@H]3C=C[C@@H]1[C@@H]2C3 | 31.1 ± 0.8 | -10.6 ± 0.8 |
| C=CC1C=CC=C(N=C=O)C1 | 45.8 ± 0.8 | -2.7 ± 0.8 |
| C=C1[C@@H]2C=CCC[C@]12N=C=O | 64.0 ± 0.8 | 19.1 ± 0.8 |
| C[C@@H]1[C@H]2C=C[C@]1(N=C=O)C=C2 | 75.6 ± 0.8 | 6.5 ± 0.8 |
| C=C1[C@@H]2C=CC[C@@]1(N=C=O)C2 | 81.2 ± 0.8 | 8.2 ± 0.8 |
| C=C[C@@]1(N=C=O)C=C[C@H]2C[C@H]21 | 84.1 ± 0.8 | 12.0 ± 0.8 |

Start: C=C(NC=S)C(CC)NBr

| product | barrier (kcal/mol) | reaction energy (kcal/mol) |
|---|---|---|
| C=C(/C=N\Br)NC=S.CC | 101.3 ± 0.7 | 18.7 ± 0.7 |